Loss of ethane, calculated (electronic energies, gas phase; products apart; closed-shell steps only)

barrier, reaction energy in kJ/mol
- C=C(CC)/C(CC)=N\O → C=C=C(CC)N=O.CC: 360 ± 3, +202 ± 3
- CCC(C)(O)[SiH2]O → CC.CC(=O)[SiH2]O: 362 ± 2, +50 ± 2
- CCC1C=NCC(=O)C1 → CC.O=C1C=NC=CC1: 327 ± 3, +86 ± 3
- CCOCC(F)[SiH2]C → CC.C[SiH2]C(F)C=O: 385 ± 9, +19 ± 2
- CCC(=C=C(C)O)C(C)=C=S → CC.CC(=O)C#CC(C)=C=S: 346 ± 3, +67 ± 3
- CCC(N)NP → CC.N=CNP: 404 ± 2, +39 ± 2
- CCC(=S)/C(N)=C\N → CC.N=CC(N)=C=S: 330 ± 2, +139 ± 2
- CC[C@](S)(OPCO)[C@@H](N)O → CC.NC(O)C(=S)OPCO: 324 ± 3, +63 ± 3
- CCC(C)(P)CS → CC.CC(=P)CS: 356 ± 2, +79 ± 2
- CCC(C)(F)NCOC → CC.COC/N=C(\C)F: 462 ± 3, +86 ± 3